Computed activation energies (gas phase, no zero-point energy; closed-shell steps only; machine-learned potential, ±0.7 kcal/mol)

# CC#CC1=CCCSC1=O

| product | barrier (kcal/mol) | kind |
|---|---|---|
| CC#CC(=C=O)/C=C\CS | 60 |  |
| C=CC(=C=O)C#CC.C=S | 64 | retro-[4+2] cycloaddition |
| CC1=C2C3=C(O1)SCCC23 | 78 |  |
| CC=C=C1C(=O)S[C@@H]2C[C@H]12 | 90 |  |